O=C=Cc1ccc(Cl)cc1 with 6 partners: lowest computed barriers found (gas phase, no zero-point energy; relative to separate molecules; from a machine-learned potential, ±0.9 kcal/mol)

phenol: O=C1C=CC=CC1/C(O)=C/c1ccc(Cl)cc1, barrier 17.6 kcal/mol, ΔE -3.0 kcal/mol
vinyl alcohol: O=CC/C(O)=C\c1ccc(Cl)cc1, barrier 13.6 kcal/mol, ΔE -25.5 kcal/mol
hydrogen chloride: O=C(Cl)Cc1ccc(Cl)cc1, barrier 19.8 kcal/mol, ΔE -25.3 kcal/mol
methanethiol: CS/C(O)=C/c1ccc(Cl)cc1, barrier 27.1 kcal/mol, ΔE -17.5 kcal/mol
methyl hydroperoxide: COO/C(O)=C\c1ccc(Cl)cc1, barrier 33.4 kcal/mol, ΔE -15.5 kcal/mol
ozone: O=C1OOOC1c1ccc(Cl)cc1, barrier 4.2 kcal/mol, ΔE -67.2 kcal/mol